Isomers by computed energy, kcal/mol (gas phase, electronic energies; best shapes found; machine-learned potential, ±0.6 kcal/mol)

isomer,energy
CCC1=C(F)C(=O)O/C1=N/C,0.0
CCc1c(C)noc(=O)c1F,20.1
C/C=C1/C(C)=NOC(O)=C1F,41.9

isomer,energy
C=CCC(S)C(=O)C=C,0.0
S/C=C1/CCCC=CO1,0.1
C=CC1(C=S)CCCO1,4.0
C=CCO/C(C=C)=C\S,18.4
C=CCO/C(C=S)=C/C,20.1

isomer,energy
CC1(C)OC(=O)OC1(C)N,0.0
C=C(C)C(C)(N)OC(=O)O,13.8
C/C(N)=C(/C)COC(=O)O,14.7

isomer,energy
CC[C@H]1CC(=O)[C@H](N)[C@H]1C,0.0
CCC1CCNCC(=O)C1,8.7
CCC1=CCC(O)(CN)C1,9.9
C=CC(CC)CC(=O)CN,19.8
C=CC(CC)C/C(O)=C\N,30.7
C=C[C@H](CC)C[C@]1(O)CN1,41.2

isomer,energy
C#CC(=O)N=C(C)C,0.0
C#CC1=NC(C)CO1,1.6
C=C=C1N=C(C)CO1,3.0
C#CC(=O)/N=C\CC,6.4
C#CC(=N)OCC=C,18.0
C=C=C1OCC2CN12,29.2

isomer,energy
C=CN(N)/C(F)=C\F,0.0
NN1[C@H]2C[C@H](F)[C@]21F,9.5
C=C[N+](=N)[C-](F)CF,14.0

isomer,energy
NC1OC(O)=CC1=O,0.0
O=C1CNOC(=O)C1,31.0
O=C1C=C(O)ONC1,40.0
O=C=CC(=O)CNO,50.5

isomer,energy
C/N=C(/CCN=O)NC,0.0
CNC(=CCN=O)NC,6.8
CNC1=CCN(O)N1C,8.4

isomer,energy
CC(=O)C(S)C=C=O,0.0
CC(O)(C=S)C=C=O,10.0
C[C@]1(O)C(=C=O)[C@H]1S,26.6

isomer,energy
N/N=C1/CCCOC1Cl,0.0
CCCC(N=N)C(=O)Cl,2.1
N=N[C@H]1CCCO[C@H]1Cl,6.2
N=NC(C=O)CCCCl,14.0
C=CC[C@H](N=N)[C@@H](O)Cl,19.3
N=N/C(=C/Cl)CCCO,22.8